Computed reactions and their energies (gas phase, no zero-point energy; relative to the pair in contact; products in contact; ±2 kJ/mol)

product, reaction energy (kJ/mol)

Reactions of CC(=O)C=O.[O-]c1ccccc1
C=C([O-])C(O)Oc1ccccc1	26
C/C([O-])=C\OC1C=CC=CC1=O	210
C/C([O-])=C\O/C=C\C=C/C=C=O	269
COC([C-]=O)Oc1ccccc1	252

---

Reactions of C=[N+]([O-])[O-].NCN=C=S
C=N.C=[N+]([O-])O.N#C[S-]	-32
C=[N+]([O-])O/C([S-])=N\CN	34
C=N.C[N+](=O)[O-].N#C[S-]	-61
NCN(C#[S+])CN([O-])[O-]	94